Lowest calculated barriers found (gas phase, no zero-point energy; products apart; from a machine-learned potential)

Reactions of C#CCN=C=C(Cl)C=O

| product | barrier (eV) | reaction energy (eV) |
|---|---|---|
| C=C=CC(Cl)(C#N)C=O | 1.06 ± 0.03 | -1.04 ± 0.03 |
| C#C/C=N\[C]/C(Cl)=C\O | 1.97 ± 0.03 | 0.69 ± 0.03 |
| C#C/C=N\C#CC=O.Cl | 2.99 ± 0.03 | 1.12 ± 0.03 |
| C#CCN=C=CCl.[C-]#[O+] | 3.51 ± 0.03 | 0.23 ± 0.03 |
| OC1C=C=CN=C=C1Cl | 3.81 ± 0.03 | 1.03 ± 0.03 |


Reactions of C/C=C(/C)N(O)S

| product | barrier (eV) | reaction energy (eV) |
|---|---|---|
| C=C/C(C)=N/O.S | 1.33 ± 0.09 | -0.31 ± 0.02 |
| C/C(=N\S)C(C)O | 1.58 ± 0.09 | -1.99 ± 0.02 |
| C=C/C(C)=N/S.O | 1.59 ± 0.09 | -1.28 ± 0.02 |
| C/C=C(/C)N=S.O | 1.69 ± 0.02 | -0.77 ± 0.09 |